Calculated relative energies of isomers, eV (gas phase, electronic energies; best shapes found; machine-learned potential)

O=C1S[C@H](Br)C[C@@H]1Cl  0.00
O=C1C[C@@H](Br)S[C@@H]1Cl  0.35 ± 0.02
O=C(Cl)C(Br)CC=S  0.81 ± 0.02
Cl[C@@]12O[C@@H]1C[C@@H](Br)S2  1.41 ± 0.02

---

COP(OC)O[SiH2]C  0.00
CO[SiH2]C[PH](=O)OC  0.40 ± 0.02
COP(=O)(C[SiH3])OC  0.51 ± 0.02
C=P(OC)(OC)O[SiH3]  1.36 ± 0.02
COP(O)(=C[SiH3])OC  1.91 ± 0.02
COP([O-])(=C[SiH3])[OH+]C  3.08 ± 0.02

---

CC(C=C=CP)N=N  0.00
CC(C=C=C=P)NN  0.26 ± 0.02
CC1C=C=C(P)NN1  0.49 ± 0.02
C#CC(P)NNC=C  0.58 ± 0.02

---

C1COCC2(C1)CS2  0.00
SCC1=CCCOC1  0.19 ± 0.02
C=C1COCCC1S  0.28 ± 0.02
C=C(CS)CCC=O  0.30 ± 0.02
C1C[C@@H]2SC[C@H]2CO1  0.49 ± 0.02
C=C/C=C(\CO)CS  0.64 ± 0.02

---

CC(=N)C1C[SiH2]C[B-]12[NH2+]O2  0.00
C=C(N)C1C[SiH2]C[B-]12[NH2+]O2  0.25 ± 0.03
C/C(N)=C\C[SiH2]CB1NO1  0.57 ± 0.03

---

O=C/C=C(/O)C(=O)O  0.00
O=C1OC(O)C=C1O  0.06 ± 0.01
O=CCC(=O)C(=O)O  0.17 ± 0.01
O=C=C(O)CC(=O)O  0.83 ± 0.01
O=C1O[C@@H]2O[C@@H]2[C@H]1O  1.16 ± 0.01

---

C=C1CSCC1C(=N)N  0.00
C[C@@]12CSC[C@@H]1C(N)=N2  0.08 ± 0.03
C=C1CSCC1=C(N)N  0.23 ± 0.03
C=C(C)C(C=S)C(=N)N  0.71 ± 0.03
C#CCSCC=C(N)N  1.66 ± 0.03

---

C=C1CCNC1(C)C  0.00
C=NC(C)(C)C(=C)C  0.60 ± 0.02
CC1(C)N2CCC21C  1.18 ± 0.02
C=C1[CH-]C[NH2+]C1(C)C  2.33 ± 0.03

---

C/C(N)=C(\C)C1=NC1  0.00
CC(=N)/C(C)=C1/CN1  0.31 ± 0.02
C/C(=C1C=N\1)C(C)N  1.19 ± 0.02
C/C(N)=C(\C)C1=CN1  1.50 ± 0.02
C=C([NH3+])/C(C)=C1/C[N-]1  1.80 ± 0.02

---

COC/C=C(\O)CC=N  0.00
CO/C=C/[C@@]1(O)C[C@@H]1N  0.50 ± 0.03
COC[C@H]1O[C@@]12C[C@@H]2N  1.53 ± 0.03